[1,3] shift of a group: 6 computed examples (gas phase, electronic energies; closed-shell steps only)

reaction energy, barrier in kcal/mol
CN(C)C(=O)CB(O)O | C/N=C(\CB(O)O)OC | +20 ± 1 | 73 ± 1
C=C1C(=O)C1Br | C=C=C1OC1Br | +16 ± 1 | 49 ± 2
CC(=O)N(C)CN | CO/C(C)=N/CN | +18 ± 1 | 74 ± 1
CCC([SiH3])C(=O)OC | CC/C=C(\OC)O[SiH3] | +7 ± 1 | 34 ± 1
CC(=O)N(C)CC(F)(F)F | C/N=C(\C)OCC(F)(F)F | +18 ± 1 | 72 ± 1
CC(=O)N(C)CCl | CO/C(C)=N/CCl | +18 ± 1 | 72 ± 1